Calculated reactions, lowest barriers found (electronic energies, gas phase; relative to separate molecules; closed-shell steps only; from a machine-learned potential)

reaction, reaction energy, barrier (kcal/mol)
B/C=C(/N)C(=C)C(=C)Cl -> C=C(Cl)C1=C(N)CBC1 | -21 ± 1 | 16 ± 1
B/C=C(/N)C(=C)C(=C)Cl -> C=C(Cl)C1(C)BC=C1N | -8 ± 1 | 33 ± 1
B/C=C(/N)C(=C)C(=C)Cl -> C/C(Cl)=C1/CBC=C1N | -32 ± 1 | 46 ± 1
B/C=C(/N)C(=C)C(=C)Cl -> CC1=C(Cl)CBC=C1N | -40 ± 1 | 61 ± 1
CC[SiH2][C@@H]1C[C@]1(C)CC -> CC/[SiH]=C\C(C)(C)CC | +16 ± 1 | 73 ± 2
CC[SiH2][C@@H]1C[C@]1(C)CC -> C=C(CC)C(C)[SiH2]CC | -4 ± 1 | 80 ± 1
CC(=S)C=C=NCC(C)=S -> C=C(C)SC(C#N)C(C)=S | -15 ± 1 | 16 ± 1
CC(=S)C=C=NCC(C)=S -> CC(=S)C/N=C/C=C1\CS1 | +5 ± 1 | 50 ± 1
CC(Cl)CC=N.OCC1(F)N=N1 -> C[C@@H](Cl)C[C@@H](N)OCC1(F)N=N1 | -18 ± 1 | 31 ± 1